Substituent effects on [R]C1CO1 with methanethiolate, computed (electronic energies, gas phase; relative to the pair in contact; products in contact; lowest routes found; from a machine-learned potential)

R = phenyl: C[S-].c1ccc(C2CO2)cc1 → C=C([O-])c1ccccc1.CS

barrier, reaction energy (kcal/mol)
- mercapto  37.4 ± 2.0  -32.5 ± 0.4
- methylsulfonyl  40.2 ± 2.1  -29.6 ± 0.6
- difluoromethyl  44.9 ± 2.1  -21.6 ± 0.6
- allyl  46.0 ± 2.1  -19.7 ± 0.6
- cyclopropyl  47.2 ± 2.1  -20.7 ± 0.6
- phenyl  47.7 ± 2.2  -19.4 ± 0.8
- fluoromethyl  50.8 ± 2.1  -17.9 ± 0.5